Calculated reactions, lowest barriers found (gas phase, no zero-point energy; reactants and products apart; closed-shell steps only; machine-learned potential)

{
  "reactant": "C=C=CC(F)C(=O)OC",
  "reactions_kcal_mol": [
    {
      "product": "C#CCO/C(=C/F)OC",
      "barrier": 64.5,
      "reaction_energy": 44.4,
      "error": 0.7,
      "type": "[3,3] sigmatropic shift"
    },
    {
      "product": "C=C1CC1(F)C(=O)OC",
      "barrier": 73.6,
      "reaction_energy": 5.9,
      "error": 0.6
    },
    {
      "product": "COc1oc(C)cc1F",
      "barrier": 73.8,
      "reaction_energy": -8.1,
      "error": 0.7
    },
    {
      "product": "C=C=C/C(F)=C(\\O)OC",
      "barrier": 74.4,
      "reaction_energy": 24.9,
      "error": 0.6,
      "type": "[1,3] hydrogen shift"
    },
    {
      "product": "C=C=C=CC(=O)OC.F",
      "barrier": 74.8,
      "reaction_energy": 15.4,
      "error": 0.6,
      "type": "loss of hydrogen fluoride"
    },
    {
      "product": "C#C/C=C/F.COC=O",
      "barrier": 78.3,
      "reaction_energy": 24.8,
      "error": 0.6
    },
    {
      "product": "C=C1C=C(F)C(OC)O1",
      "barrier": 78.4,
      "reaction_energy": -2.4,
      "error": 0.7
    },
    {
      "product": "COC(=O)C1C=C1CF",
      "barrier": 81.2,
      "reaction_energy": 13.6,
      "error": 0.6
    },
    {
      "product": "C=C=CC(F)[C]O.C=O",
      "barrier": 105.7,
      "reaction_energy": 82.8,
      "error": 0.6,
      "type": "loss of formaldehyde"
    }
  ]
}

{
  "reactant": "CC(=O)COC1CCS1",
  "reactions_kcal_mol": [
    {
      "product": "CC(=O)CO/C=C/CS",
      "barrier": 57.6,
      "reaction_energy": 4.2,
      "error": 2.1
    },
    {
      "product": "C=COCC(C)=O.C=S",
      "barrier": 65.4,
      "reaction_energy": 29.3,
      "error": 0.7,
      "type": "retro-[2+2] cycloaddition"
    },
    {
      "product": "CC(=O)CSCCC=O",
      "barrier": 67.7,
      "reaction_energy": -15.2,
      "error": 2.1
    }
  ]
}

{
  "reactant": "CSC1CC1.NCNS",
  "reactions_kcal_mol": [
    {
      "product": "C.NCNSSC1CC1",
      "barrier": 69.0,
      "reaction_energy": -15.2,
      "error": 2.1
    }
  ]
}